Calculated reactions and barriers (electronic energies, gas phase; products apart; from a machine-learned potential, ±1 kcal/mol)

O=P(OCOC(F)(F)F)(OP(O)(O)=[O:2])[OH:1] → O=P(OCOC(F)(F)F)(O[P+](O)(O)[OH:2])[O-:1] ([1,5] hydrogen shift): broken O1-H3; formed O2-H3; ΔE = 9.3 kcal/mol, activation energy 10.3 kcal/mol

O=P(O)(OCOC(F)(F)F)OP(=O)([OH:1])[OH:2] → O=P(O)(OCOC(F)(F)F)OP(=O)([O-:1])[OH2+:2] ([1,3] hydrogen shift): broken O1-H3; formed O2-H3; ΔE = 24.2 kcal/mol, activation energy 53.8 kcal/mol

O=P(O)(O[CH2:1]OC(F)(F)F)O[P:2](O)(O)=[O:3] → O=P1(O)O[CH:1](OC(F)(F)F)[P:2](O)(O)([OH:3])O1 (rearrangement): broken C1-H4; formed C1-P2, O3-H4; ΔE = 32.5 kcal/mol, activation energy 67.3 kcal/mol

* * *

CCCOP(=O)(OP(O)(O)=[O:2])[OH:1] → CCCOP(=O)(O[P+](O)(O)[OH:2])[O-:1] ([1,5] hydrogen shift): broken O1-H3; formed O2-H3; ΔE = 17.5 kcal/mol, activation energy 20.7 kcal/mol

CC[CH2:1]O[P:2](=O)(O)[O:3]P(O)(O)=[O:4] → CC[CH:1]1O[P:2]1(=O)O.OP(O)(=[O:3])[OH:4] (fragmentation): broken C1-H5, P2-O3; formed C1-P2, O4-H5; ΔE = 62.0 kcal/mol, activation energy 71.3 kcal/mol

CC[CH2:1]OP(=O)(O)O[P:2](O)(O)=[O:3] → CC[CH:1]1OP(=O)(O)O[P:2]1(O)(O)[OH:3] (rearrangement): broken C1-H4; formed C1-P2, O3-H4; ΔE = 25.3 kcal/mol, activation energy 71.6 kcal/mol

* * *

CC(=O)OCOP(=O)(OP(O)(O)=[O:2])[OH:1] → CC(=O)OCOP(=O)(O[P+](O)(O)[OH:2])[O-:1] ([1,5] hydrogen shift): broken O1-H3; formed O2-H3; ΔE = 11.1 kcal/mol, activation energy 11.5 kcal/mol

CC(=O)[O:4][CH2:1]OP(=O)(O)OP(O)(=[O:2])[OH:3] → CC(=O)[OH:4].O=P1(O)OP(O)(=[O:3])[O:2][CH2:1]O1 (loss of acetic acid): broken C1-O4, O3-H5; formed C1-O2, O4-H5; ΔE = 16.5 kcal/mol, activation energy 50.8 kcal/mol

CC(=O)O[CH2:1]OP(=O)(O)O[P:2](O)(O)=[O:3] → CC(=O)O[CH:1]1OP(=O)(O)O[P:2]1(O)(O)[OH:3] (rearrangement): broken C1-H4; formed C1-P2, O3-H4; ΔE = 31.8 kcal/mol, activation energy 68.8 kcal/mol